Isomers, calculated energies in kcal/mol (gas phase, no zero-point energy; best shapes found; machine-learned potential)

| isomer | energy |
|---|---|
| C=C1C=CC(C)O1 | 0.0 |
| CC1=CC=CCO1 | 0.6 ± 0.3 |
| C=C/C=C\C(C)=O | 1.4 ± 0.3 |
| CC/C=C\C=C=O | 7.5 ± 0.3 |
| C[C@@]12CC=C[C@@H]1O2 | 11.4 ± 0.3 |
| C=C/C=C\C(=C)O | 12.0 ± 0.3 |
| CC1=C[C@@H]2C[C@@H]2O1 | 12.6 ± 0.3 |
| C=C=C/C=C(/C)O | 20.8 ± 0.3 |

| isomer | energy |
|---|---|
| C/C(Br)=C/S(C)=O | 0.0 |
| CS(=O)C1CC1Br | 6.4 ± 0.5 |
| [CH2-]/C(Br)=C/[S+](C)O | 22.2 ± 0.5 |
| [CH2-][S+](O)/C=C(/C)Br | 29.3 ± 0.5 |
| C/C(Br)=[C-]/[S+](C)O | 32.3 ± 0.5 |

| isomer | energy |
|---|---|
| C=C/N=C(\Cl)C(C)=N | 0.0 |
| CN1CCC1(Cl)C#N | 4.9 ± 0.6 |
| C[N+]1=CCN=C[C-]1Cl | 20.1 ± 0.6 |
| C=CN(C)C(Cl)=C=N | 30.6 ± 0.6 |

| isomer | energy |
|---|---|
| C#CCNC | 0.0 |
| C=C1CN1C | 3.8 ± 0.3 |
| C[NH+]1C=[C-]C1 | 54.4 ± 0.3 |